Addition, calculated reaction energy and barrier (electronic energies, gas phase; relative to the pair in contact; machine-learned potential, ±1 kcal/mol)

(reaction energy, barrier; kcal/mol)
- O=C(CCl)OP(=O)(O)O.O=P([O-])(O)O → O=P([O-])(O)OC(O)(CCl)OP(=O)(O)O: +3.2, 11.7
- C=[N+]([O-])[O-].O=C1C=CC(=O)C(Cl)=C1 → C=[N+]([O-])OC1C(=O)C=CC([O-])=C1Cl: +11.5, 13.8
- C=[N+]([O-])[O-].O=C1C=CC(=O)C(Cl)=C1 → C=[N+]([O-])OC1(Cl)C=C([O-])C=CC1=O: +15.8, 16.6
- C=[NH2+].O=C(Cc1cccs1)OP(=O)(O)O → C=[NH+]P(O)(O)(O)OC(=O)Cc1cccs1: +19.4, 24.6
- N#CCCC(=O)OP(=O)(O)O.O=P([O-])(O)O → N=C(CCC(=O)OP(=O)(O)O)OP(=O)([O-])O: -6.8, 28.4
- CC#[O+].O=C(CC1CC1)OP(=O)(O)O → C/C(O)=[O+]\P(=O)(O)OC(=O)CC1CC1: -7.7, 43.5